Isomers by computed energy, kJ/mol (gas phase, electronic energies; best shapes found; ±2 kJ/mol)

C/C(O)=C/N=C/N < C=NC(N)C(C)=O < CC(O)(C=N)C=N < [C-]#[N+][C@@H](N)[C@@H](C)O < C[C@]1(O)C=N[C@H]1N < C[C@]12O[C@H]1N[C@H]2N
0, 38, 44, 67, 91, 153

N#CCCPC(N)=O < N#CCCPC(=N)O < N#CCC/P=C(\N)O < N=C1CCP=C(N)O1 < NC(=O)P1CC[C]N1 < NC1(O)N=C=CCP1
0, 48, 60, 62, 111, 230

C/C=C/PC < CC/C=P/C < CCC1CP1 ≈ CC/C=P\C < C=CCPC < CPC1CC1 < C[PH]1=CCC1
0, 2, 5, 5, 6, 31, 161

C=C1CCCCS1 < C=C(S)/C=C/CC < C=C(C)CC(=C)S < C=CCCC(=C)S < CC(=S)CC1CC1 < C=C(S)CC1CC1 < S[C@H]1C[C@H]1C1CC1
0, 68, 69, 89, 94, 111, 147

C/N=C(\CO)SCCl < C=C(O)N(C)SCCl < C/C(SCCl)=[N+](/C)[O-] < C=C(SCCl)N(C)O < CN1OC1(C)SCCl
0, 21, 119, 149, 160

CCCC1CP1 < CC/C=C/CP < C=CCCCP < PCC1CCC1
0, 13, 24, 35

CC(=O)OCPC(=O)O < CC(=O)OCP=C(O)O < CC(=O)OCP1OC1O
0, 89, 95

CC1=NCCO[SiH2]1 < C=C1NCCO[SiH2]1 < C=CNC(=C)[SiH2]O < C=CO[SiH2]C(C)=N < C=C(NCC)[SiH]=O < C=NC(=C)[SiH2]OC < [CH-]=C1[NH2+]CCO[SiH2]1
0, 13, 20, 49, 53, 89, 282

COC(=N)C(=O)CN < COC(=N)C(O)C=N < COC(=N)C1(O)CN1 < COC1=NC1(O)CN
0, 17, 76, 139

C/C=N\C(=O)C#CCBr < C/C=N\C#CC(=O)CBr < C/C=N\C#C/C(O)=C\Br < CCN=C=C1C(=O)C1Br < CC1N=C=C=C(CBr)O1
0, 20, 57, 98, 174